Easiest reactions found, calculated (gas phase, no zero-point energy; products apart; closed-shell steps only; machine-learned potential)

# CNCOC1CS1

| product | barrier (kJ/mol) | reaction energy (kJ/mol) | kind |
|---|---|---|---|
| CNCOCC=S | 208 ± 2 | 26 ± 2 |  |
| CNC/[O+]=C/C[S-] | 210 ± 9 | 198 ± 2 | ring opening |
| C=C(S)OCNC | 257 ± 9 | 11 ± 2 |  |

---

# CC(CC(O)=S)NCO

| product | barrier (kJ/mol) | reaction energy (kJ/mol) | kind |
|---|---|---|---|
| CC(CC(=O)S)NCO | 126 ± 3 | -6 ± 3 | [1,3] hydrogen shift |
| C/C=N\CO.C=C(O)S | 173 ± 3 | 154 ± 3 |  |
| C=O.CC(N)CC(O)=S | 177 ± 3 | 63 ± 3 | loss of formaldehyde |
| C=CC.NCO.O=C=S | 217 ± 3 | 44 ± 3 |  |
| C=NC(C)CC(O)=S.O | 238 ± 3 | 43 ± 3 | loss of water |

---

# CN(C)N1CCC1

| product | barrier (kJ/mol) | reaction energy (kJ/mol) | kind |
|---|---|---|---|
| C1CNC1.C=NC | 288 ± 2 | 2 ± 2 |  |

---

# CC1(C)NC1(C)Br

| product | barrier (kJ/mol) | reaction energy (kJ/mol) | kind |
|---|---|---|---|
| Br.CC1=NC1(C)C | 148 ± 2 | 95 ± 2 | loss of hydrogen bromide |
| CC(C)=[NH+][C-](C)Br | 242 ± 9 | 118 ± 2 | ring opening |
| C=C(C)C(C)(N)Br | 273 ± 2 | -55 ± 2 |  |
| C=C(Br)C(C)(C)N | 296 ± 2 | -28 ± 2 |  |